Lowest calculated barriers found (gas phase, electronic energies; relative to the pair in contact; products in contact; machine-learned potential)

FCC1CO1.[N-]=[N+]=[N-]

| product | reaction energy (eV) | barrier (eV) |
|---|---|---|
| [N-]=[N+]=NCC([O-])CF | 0.00 ± 0.02 | 0.84 ± 0.02 |
| [F-].[N-]=[N+]=NCC1CO1 | +0.50 ± 0.02 | 1.35 ± 0.02 |
| [N-]=[N+]=N.[O-]C/C=C\F | +1.15 ± 0.02 | 1.70 ± 0.02 |
| C=C([O-])CF.[N-]=[N+]=N | -0.34 ± 0.02 | 2.32 ± 0.09 |
| [N-]=[N+]=N.[O-]/C=C/CF | -0.51 ± 0.02 | 2.36 ± 0.09 |

C=[N+]([O-])[O-].[N-]=[N+]=NCCl

| product | reaction energy (eV) | barrier (eV) |
|---|---|---|
| C=[N+]([O-])OCN=[N+]=[N-].[Cl-] | -0.52 ± 0.03 | 0.58 ± 0.03 |
| [Cl-].[N-]=[N+]=NCC[N+](=O)[O-] | -1.68 ± 0.03 | 0.79 ± 0.03 |
| [O-]N([O-])CN=[N+]=NCCl | -0.58 ± 0.03 | 0.80 ± 0.03 |
| C[N+](=O)[O-].[N-]=N/N=C/Cl | +1.18 ± 0.03 | 1.31 ± 0.03 |
| O=[N+]([O-])CCCl.[N-]=[N+]=[N-] | -1.20 ± 0.03 | 1.56 ± 0.03 |
| [CH2-]Cl.[N-]=[N+]=NC[N+](=O)[O-] | +2.23 ± 0.09 | 2.39 ± 0.10 |